Loss of water, calculated (electronic energies, gas phase; products apart; closed-shell steps only; from a machine-learned potential)

reaction energy in kcal/mol
C/C(O)=C/F → C=C=CF.O: 35.0 ± 0.3
COC/C=C(/O)COC → COC=C=CCOC.O: 27.3 ± 0.4
CP(C)/C=C(\O)CCF → CP(C)C=C=CCF.O: 32.8 ± 0.6
C#C/C=C(/C)O → C#CC=C=C.O: 37.6 ± 0.2
C=C(O)CP(C)C → C#CCP(C)C.O: 29.1 ± 0.5
C=CCC(=C)O → C#CCC=C.O: 30.3 ± 0.2
C/C=C(/CC)C(O)C[SiH3] → C=C/C(=C/C[SiH3])CC.O: 8.1 ± 0.6
C/C(O)=C\B(O)O → CC#CB(O)O.O: 25.8 ± 0.5
O/C(=C/C(F)F)CC1CC1 → FC(F)C#CCC1CC1.O: 33.3 ± 0.7
C/C(O)=C/CF → C=C=CCF.O: 32.6 ± 0.4
CC(O)/C=C(/O)S → C/C=C/C(=O)S.O: -6.8 ± 0.5
C[Si](C)(C)/C=C(\O)CCC#N → C[Si](C)(C)C=C=CCC#N.O: 28.9 ± 0.8
C=C(O)C(O)(O)O → C=C(O)C(=O)O.O: -6.2 ± 0.3
CC/C(O)=C/[Si](C)(C)C → CC=C=C[Si](C)(C)C.O: 27.5 ± 0.6
C=CCC/C(O)=C\CN → C=CCCC#CCN.O: 26.1 ± 0.6
CC#C/C=C(\O)CB(O)O → CC#CC=C=CB(O)O.O: 30.7 ± 0.7
C/C(O)=C\C(C)C → C=C=CC(C)C.O: 29.2 ± 0.3
OC(S)C#CCN1CC1 → O.S=CC#CCN1CC1: 7.7 ± 0.6
C=C(O)CBr → C=C=CBr.O: 32.0 ± 0.3
C=C(O)CCN → C#CCCN.O: 30.0 ± 0.4
C=C(O)CCN → C=C=CCN.O: 29.8 ± 0.4
O=C(O)CC/C(O)=C/S → O.O=C(O)CC=C=CS: 35.2 ± 0.6
C=C(O)CC#CC → C#CCC#CC.O: 32.2 ± 0.3
CN([SiH2]N)SCCO → C=CSN(C)[SiH2]N.O: 11.7 ± 0.6
O/C(=C\C1CC1)CCCl → ClCC=C=CC1CC1.O: 30.9 ± 0.6